Isomers, calculated energies in eV (gas phase, electronic energies; best shapes found; ±0.03 eV)

| isomer | energy |
|---|---|
| CC[C@H]1CCC(=N)C[C@@H]1N | 0.00 |
| CC[C@@H](CCC#N)[C@H](C)N | 0.21 |
| CCCCCC(=N)CC=N | 0.79 |
| C=C(N)CCC(C=N)CC | 0.84 |

---

| isomer | energy |
|---|---|
| CC1(C(N)=S)COCO1 | 0.00 |
| CC(=O)C1(S)COCN1 | 0.38 |
| CC1(O)COCSC1=N | 0.47 |
| CC1(C(=N)S)COCO1 | 0.58 |

---

| isomer | energy |
|---|---|
| C=C(O)C(=C)NC | 0.00 |
| CCC(=C=O)NC | 0.29 |
| CNC1=C(O)CC1 | 0.51 |
| CCC(O)=C=NC | 0.69 |

---

| isomer | energy |
|---|---|
| C=C/C(N)=N/C | 0.00 |
| C=C/C(N)=N\C | 0.08 |
| CN1CCC1=N | 0.25 |
| CN1CC=C1N | 0.98 |
| C[NH+]1CC=C1[NH-] | 2.06 |

---

| isomer | energy |
|---|---|
| C/C=C\O/C(=N\O)NC | 0.00 |
| CCC1O/C(=N\C)N1O | 0.08 |
| C/C=C\O/C(=N\C)NO | 0.15 |

---

| isomer | energy |
|---|---|
| CC(C)C(Br)=C=C(F)Cl | 0.00 |
| CC(C)C(F)=C=C(Cl)Br | 0.02 |
| CC(C)C(Cl)=C=C(F)Br | 0.04 |
| CC(C)C#CC(F)(Cl)Br | 0.11 |
| CC(C)C1=C(Cl)C1(F)Br | 0.30 |

---

| isomer | energy |
|---|---|
| C#CCC1CCC(F)=NC1=O | 0.00 |
| C=C=COC1=NC(F)=CCC1 | 0.99 |
| C=C=COC1=CCCC(F)=N1 | 1.19 |
| C=C=COC1=N[C@H](F)[C@@H]2C[C@H]12 | 1.50 |
| C=C=CO[C@]12C=CC[C@@]1(F)N2 | 2.24 |

---

| isomer | energy |
|---|---|
| C=C(Cl)/C=C(/C)F | 0.00 |
| C=C(Cl)/C=C(\C)F | 0.03 |
| C=C(F)CC(=C)Cl | 0.13 |
| F[C@]12CC[C@@]1(Cl)C2 | 0.83 |

---

| isomer | energy |
|---|---|
| C=NSCCOCO | 0.00 |
| CN1OCOCCS1 | 1.10 |
| C=CSN(C)OCO | 1.49 |

---

| isomer | energy |
|---|---|
| C=C(C)[C@]1(C)CC[C@@H](Cl)S1 | 0.00 |
| CC(C)=C(C)CCC(=S)Cl | 0.56 |
| C=C(C)C(=C)CCC(S)Cl | 0.74 |